Lowest calculated barriers found (gas phase, electronic energies; reactants and products apart; closed-shell steps only)

C/C=C1/C2=C(C)C[C@](O)(F)[C@@H]21

| product | barrier (kcal/mol) | reaction energy (kcal/mol) |
|---|---|---|
| CCC1=C2C(C)=C[C@](O)(F)[C@H]12 | 47 ± 1 | 1 ± 1 |
| C=CC1=C2[C@@H]1[C@@](O)(F)C[C@@H]2C | 58 ± 1 | -6 ± 1 |

C=NC1OC(=C)CC1=N

| product | barrier (kcal/mol) | reaction energy (kcal/mol) |
|---|---|---|
| C#N.C=C1CC(N)=CO1 | 48 ± 1 | 10 ± 1 |
| C=C1C=C2NCNC2O1 | 53 ± 1 | -2 ± 1 |
| C=NC1OC(=C)C=C1N | 54 ± 1 | -7 ± 1 |
| C=C1CC2NCN=C2O1 | 60 ± 1 | -9 ± 1 |
| C=NC1=C(N)CC(=C)O1 | 74 ± 1 | -2 ± 1 |
| C=NC(C#N)OC(=C)C | 97 ± 1 | 6 ± 1 |

CCC1(CC)CSC1(C)CN

| product | barrier (kcal/mol) | reaction energy (kcal/mol) |
|---|---|---|
| C=S.CCC(CC)=C(C)CN | 57 ± 2 | 32 ± 1 |
| CCC1(CC)CSCC1CN | 81 ± 1 | -10 ± 1 |

COC(O)CP.FC=C1NN1

| product | barrier (kcal/mol) | reaction energy (kcal/mol) |
|---|---|---|
| CO[C@H](CP)O[C@@H](F)C1NN1 | 57 ± 1 | -36 ± 1 |